[1,2] shift of a group, calculated (gas phase, electronic energies)

reaction energy in kJ/mol
- COC(C)([O-])/C=C/[N+](=O)[O-] → COC(C=[N+]([O-])[O-])C(C)=O: -36 ± 3
- NCC1=C2CC1CO2 → NC[C@@]12[C]OC[C@@H]1C2: -246 ± 9
- C=C1SP(C)OOC1(F)CF → C=C1SP(C)(=O)OC1(F)CF: -408 ± 3
- C=C1[C@@H](C)[C@@](C)(F)[C@@]1(C)N=O → C=C1C(C)=[N+]([O-])[C@](C)(F)[C@@H]1C: -160 ± 3
- N=C1CCC(=O)B1O → N=C1CC[B-]1(O)C#[O+]: 102 ± 2
- C=C=C(C)/N=C(/CO)SN → C=C=C(C)/N=C(/CO)[NH2+][S-]: 75 ± 3